Calculated reaction path (electronic energies, gas phase; ±0.7 kcal/mol)

C[C@@H]1CC=C[C@@H]1N(O)CS → CC1CC=CC1[NH+](O)C[S-] ([1,3] hydrogen shift)

Start (Å)
C 0.39 1.09 -1.73
C -0.32 -0.20 -1.36
C -1.84 -0.07 -1.58
C -2.37 0.27 -0.21
C -1.47 0.01 0.74
C -0.21 -0.57 0.14
N 1.05 -0.18 0.78
O 0.92 1.19 1.17
C 1.28 -0.93 2.00
S 2.91 -0.59 2.72
H 0.27 1.28 -2.80
H -0.03 1.94 -1.18
H 1.46 1.04 -1.51
H 0.10 -1.01 -1.96
H -2.07 0.69 -2.33
H -2.27 -1.01 -1.93
H -3.36 0.64 -0.04
H -1.62 0.15 1.80
H -0.24 -1.66 0.23
H 1.80 1.54 1.04
H 0.56 -0.67 2.79
H 1.21 -1.99 1.77
H 3.61 -1.17 1.74

Saddle point (Å), 30 kcal/mol above the start
C 0.66 0.98 -1.63
C -0.14 -0.28 -1.32
C -1.61 -0.10 -1.74
C -2.31 0.25 -0.46
C -1.56 -0.02 0.61
C -0.24 -0.61 0.19
N 0.91 -0.19 1.00
O 0.79 1.20 1.29
C 1.17 -0.91 2.29
S 2.96 -0.61 2.33
H 0.69 1.12 -2.71
H 0.20 1.85 -1.17
H 1.69 0.91 -1.27
H 0.32 -1.12 -1.84
H -1.72 0.67 -2.51
H -2.02 -1.03 -2.15
H -3.32 0.64 -0.42
H -1.85 0.12 1.64
H -0.26 -1.70 0.33
H 1.65 1.37 1.71
H 0.60 -0.47 3.10
H 0.92 -1.96 2.15
H 2.21 -0.35 0.85

Product (Å), 13 kcal/mol from the start
C 0.58 0.94 -1.73
C -0.24 -0.28 -1.33
C -1.74 -0.02 -1.58
C -2.25 0.43 -0.24
C -1.40 0.14 0.74
C -0.21 -0.58 0.19
N 1.07 -0.24 0.87
O 1.12 1.13 1.15
C 1.32 -1.03 2.17
S 2.75 -0.34 2.95
H 0.48 1.09 -2.81
H 0.23 1.84 -1.22
H 1.64 0.83 -1.52
H 0.11 -1.14 -1.89
H -1.89 0.71 -2.37
H -2.25 -0.94 -1.89
H -3.22 0.89 -0.10
H -1.54 0.34 1.79
H -0.30 -1.66 0.35
H 1.82 1.09 1.90
H 0.39 -0.91 2.74
H 1.42 -2.06 1.84
H 1.87 -0.45 0.27

Changing bonds at start, saddle and product (Å; atoms numbered as listed): S10–H23 1.34, 1.68, 2.82; N7–H23 2.90, 1.31, 1.02